Substituent effects on [R]CC(=O)O with hydroxyborane ([2+2] cycloaddition), computed (gas phase, electronic energies; relative to separate molecules; lowest routes found; from a machine-learned potential, ±2 kJ/mol)

R = hydroxy: BO.O=C(O)CO → OCC1(O)O[BH2-][OH+]1

| R | barrier relative to R = H (kJ/mol) | reaction energy (kJ/mol) |
|---|---|---|
| H | 0 | +62 |
| hydroxy | 0 | +50 |
| chloro | +3 | +51 |
| carboxy | +4 | +55 |
| trifluoromethyl | +10 | +63 |
(R = H: 74 kJ/mol)